Isomers by computed energy, kcal/mol (gas phase, no zero-point energy; best shapes found)

C1=NNCC1 < CCC=[N+]=[N-] < C/C=C/N=N < CCC1N=N1
0.0, 13.9 ± 0.3, 15.3 ± 0.3, 20.6 ± 0.4

O=C1C(=S)C=CCC1=S < C=C/C=C1/SC(=S)C1=O < S=C1SC2=C1OCC=C2
0.0, 5.1 ± 0.6, 19.7 ± 0.6

C=N[SiH](C=N)CC < C/N=[SiH]\C(C)=C\N < C=N[Si@H]1[C@H](C)[C@H]1N < C=N[SiH-]C(C)C=[NH2+]
0.0, 13.1 ± 0.5, 20.6 ± 0.5, 27.5 ± 0.5

CCNC/C(C)=C\NC < C=NCC(C)CNCC < CCNCC(C)/C=N\C < CCNCC1(C)CN1C
0.0, 0.7 ± 0.6, 2.0 ± 0.6, 13.2 ± 0.6

C[C@H]1NCN[C@@H](ON)[C@@H]1O < C[C@@H](NC=N)[C@@H](O)CON < C=N[C@H](C)[C@@H](O)[C@@H](N)ON < C=C[C@@H](O)[C@@H](NCN)ON
0.0, 4.2 ± 0.7, 12.2 ± 0.7, 21.3 ± 0.7

CC(=O)CC(C)C=O < C[C@@]1(O)C[C@@H](C=O)C1 < CC1(O)CC(=CO)C1
0.0, 17.7 ± 0.3, 27.1 ± 0.3

S=C=CC#C/C=C/C=S < S=CC1C=C1C1=CC1=S < C1=C2C3=C4SS[C@H]([C@H]43)[C@H]12
0.0, 41.7 ± 0.6, 63.1 ± 0.7

COC(=O)C1C[SiH3-]OO1 < COC(=O)CC1OO[SiH3-]1 < COC(=O)/C=C/[SiH3-]OO < CO/C([O-])=C\C([SiH3])OO
0.0, 0.3 ± 0.6, 2.8 ± 0.6, 15.7 ± 0.6

N=C1C=CCCN1 < C=NC1=NCCC1 < C=CCCN=C=N < C=CCC(=N)N=C < C=NC1=NC(C)C1
0.0, 12.7 ± 0.5, 22.9 ± 0.5, 27.2 ± 0.5, 33.3 ± 0.5

C[C@H]1CCN[C@H]1N < CCCCNC=N ≈ CC1(N)CCNC1 < CCCC/N=C\N < CC(CN)CC=N
0.0, 1.2 ± 0.5, 1.2 ± 0.5, 2.9 ± 0.5, 8.4 ± 0.5